Calculated reaction energies (gas phase, no zero-point energy; products apart; machine-learned potential, ±0.6 kcal/mol)

CC(CCl)/C(C=S)=C/O
- CC(CCl)/C(C=O)=C/S: reaction energy +2.1 kcal/mol
- C[C@H]1[C@H](Cl)[C@]1(C=S)CO: reaction energy +21.1 kcal/mol
- C/C=C/Cl.OC=C=CS: reaction energy +52.9 kcal/mol